Ring closure (ring of 5), calculated (gas phase, electronic energies; closed-shell steps only)

(reaction energy; kcal/mol)
CN(N=S)C1=CC1>>C[N+]1=NSC2C[C-]21  -0.2 ± 0.5
C=C(C)N=C=CC>>CC1=N[C]C(C)C1  35.8 ± 2.1
C=C(CC)SC#CBr>>CCC1=[S+][C-]=C(Br)C1  10.4 ± 0.6
C=NNC(=C=CC)C(C)=O>>C/C=C1\CN=[NH+]\C1=C(\C)[O-]  -22.6 ± 0.8
C=NNC(=C=CC)C(C)=O>>C/C=C1\CN=[NH+]\C1=C(/C)[O-]  -20.0 ± 0.8
C=C(SC)C(=O)/C(C)=C/C>>C/[S+]=C1/CC(C)C(C)=C1[O-]  6.2 ± 0.7